Loss of methane, calculated (gas phase, electronic energies; products apart; closed-shell steps only; from a machine-learned potential, ±0.6 kcal/mol)

(reaction energy; kcal/mol)
CC[C@@](C)(O)[C@@](C)(CO)NC → C.CCC(C)(O)/C(CO)=N/C: 13
CC(N)(O)CF → C.NC(=O)CF: -2
COCC(C)(N)O → C.COCC(N)=O: -3
CC(N)(O)CCl → C.N=C(O)CCl: 10
CC(O)C=C=S → C.O=CC=C=S: 8
C=CC/C(SC)=C(/N)F → C.C=CCC(=S)C(=N)F: 13
[BH3-][O+](C)CCOCOC → BOCCOCOC.C: -37
C=CCC(C)(N)O → C.C=CCC(=N)O: 8
COC1(C)C=CCN1N → C.COc1cccn1N: -1
CC(N)(O)c1ccc(F)cc1 → C.NC(=O)c1ccc(F)cc1: -6
C=C=C(OC)P(C)C → C.C#C/C(OC)=P/C: 24
COP(OC)OCC=O → C.COP1OCC(=O)O1: -21
CC(N)(O)c1ccc(C#N)cc1 → C.N#Cc1ccc(C(N)=O)cc1: -5
C[C@@H](N)[C@@H](C)OC[C@@]1(C)NS1 → C.C[C@@H](N)[C@@H](C)OCC1=NS1: 30
C[SiH](C)C(C)(C)CS → C.C=[SiH]C(C)(C)CS: 52
CC(N)(O)c1ccc(N)cc1 → C.NC(=O)c1ccc(N)cc1: -8
CC(N)(O)[Si](C)(C)C → C.C[Si](C)(C)C(N)=O: -6
CCC1(C)C=CCC1 → C.CCC1=CC=CC1: 15
CC(C)(N)O → C.CC(=N)O: 6
C=C(C)C(C)(N)O → C.C=C(C)C(=N)O: 4
CC(=O)CC(N)(O)C(C)(C)C → C.CC(=O)CC(=N)C(C)(C)O: 19
CC(N)(O)C1CC1 → C.NC(=O)C1CC1: -7
CC[C@@](C)(O)[C@@](C)(CO)NC → C.CCC(=O)C(C)(CO)NC: 5
C=C(O)/C(N)=C(\C)SC → C.C=C(O)C(=N)C(C)=S: 17